Isomers, calculated energies in kcal/mol (electronic energies, gas phase; best shapes found; machine-learned potential, ±0.6 kcal/mol)

isomer,energy
CC1=CN(O)CC(O)C1,0.0
C=CCN(O)CC(C)=O,12.9
C[C@]12C[C@H](CN(O)C1)O2,14.4
C=C(C)CN(O)CC=O,16.7
CC1(C)CC(CN=O)O1,26.8
C[C@]12[CH-][C@H](CN(O)C1)[OH+]2,98.3

isomer,energy
CCOC1(N)S[SiH2]C=C1C,0.0
CCO[C@]12N[C@@]1(C)C[SiH2]S2,13.8
CCOC1([NH3+])S[SiH]=C[C-]1C,45.9

isomer,energy
C[C@H]1N[C@H](C)[C@H](F)O1,0.0
C=CN[C@H](C)[C@@H](O)F,11.8
C/C(=C/F)NC(C)O,15.6
C=CO[C@@H](F)[C@@H](C)N,18.6

isomer,energy
C/C=N/CC(Cl)CNC,0.0
C=NCC(Cl)CNCC,3.8
CCN1C(Cl)CCN1C,9.8
CCN1CC(Cl)CN1C,14.7

isomer,energy
CCC(/C=C\O)NC=O,0.0
CC[C@H]1NCO[C@@H]1C=O,9.7
C=N[C@H](CC)[C@H](O)C=O,15.5

isomer,energy
N/C=C1\OC(=O)OC=C1C=O,0.0
C#C/C(=C/N)OC(=O)OC=O,29.0
N/C=C(\OC=O)C1=COC1=O,32.3
N/C=C1\OC(=O)OC2OC=C12,38.7
N=C[C@]12O[C@@]1(O)O[C@@H]1OC=C12,77.3